Lowest calculated barriers found (electronic energies, gas phase; reactants and products apart)

**C[C@@]1(O)C2=C(CC[C@@H]1O)NO2**

| product | reaction energy (kJ/mol) | barrier (kJ/mol) | kind |
|---|---|---|---|
| C[C@@]1(O)C(=O)C(=N)CC[C@@H]1O | -285 ± 3 | 65 ± 9 | ring opening |
| C[C@@]12O[C@@]13ON[C@H]3CC[C@@H]2O | -2 ± 3 | 228 ± 3 |  |
| CC1=C2ON=C2CCC1O.O | +12 ± 3 | 254 ± 3 | loss of water |
| CC(=O)C(O)CCC1=CON1 | +14 ± 3 | 273 ± 3 |  |

**CCC(C)(NS)NC=O**

| product | reaction energy (kJ/mol) | barrier (kJ/mol) | kind |
|---|---|---|---|
| CCC(C)(/N=C/O)NS | +54 ± 3 | 207 ± 3 | [1,3] hydrogen shift |
| C[C@@]1(NS)CC[C@H](O)N1 | +28 ± 3 | 393 ± 3 |  |

**C=C(S)N(C)O.C=C([SiH3])C=O**

| product | reaction energy (kJ/mol) | barrier (kJ/mol) | kind |
|---|---|---|---|
| CN(O)C(=S)CCC([SiH3])C=O | -162 ± 3 | 54 ± 3 | addition |
| CN(O)C(=S)CC(C)([SiH3])C=O | -173 ± 3 | 65 ± 3 | addition |
| C=C([SiH3])C(O)CC(=S)N(C)O | -126 ± 3 | 69 ± 3 | addition |
| C=C(S)N(C)OC/C([SiH3])=C\O | -44 ± 3 | 87 ± 3 | addition |
| C=C([SiH3])COCC(=S)N(C)O | -78 ± 3 | 160 ± 3 | addition |
| C=C([SiH3])C=O.CC(=S)N(C)O | -89 ± 3 | 195 ± 4 | hydrogen shift, carried by another molecule |